Computed reactions and their energies (electronic energies, gas phase; products apart; closed-shell steps only; machine-learned potential, ±0.6 kcal/mol)

reaction, reaction energy (kcal/mol)
Cc1ccc(OC=O)o1 >> Cc1ccc(O)o1.[C-]#[O+]  6
Cc1ccc(OC=O)o1 >> C/C(=C/C=C=O)OC=O  15
Cc1ccc(OC=O)o1 >> CC=C=CC(=O)OC=O  19
Cc1ccc(OC=O)o1 >> C=C1C=CC(OC=O)O1  9
Cc1ccc(OC=O)o1 >> Cc1ccco1.O=C=O  -22
Cc1ccc(OC=O)o1 >> C=C=CCC(=O)OC=O  22
C=C=C1COC(S)CC1=C >> C=C=C(COC=S)C(=C)C  4
C=C=C1COC(S)CC1=C >> C=C=C(CO)C(=C)CC=S  11
C=C=C1COC(S)CC1=C >> C=C1SC2CC(C)=C1CO2  14
C=C=C1COC(S)CC1=C >> C=C[C@@]12CO[C@@H](CC1=C)S2  -20
C=C=C1COC(S)CC1=C >> C=CC(=C)C(=C)CC(=O)S  -21
CN1C=C=C(N=O)CO1 >> CN1C=C2ON=C2CO1  -20
CN1C=C=C(N=O)CO1 >> C/N=C\C#CN=O.C=O  -10
CN1C=C=C(N=O)CO1 >> CN1C=C2/C(=N/O)C2O1  12
CC(F)C/C=C/S >> CC(F)CCC=S  -1
CC(F)C/C=C/S >> C/C=C/C=C/S.F  10
CC(F)C/C=C/S >> C=CC/C=C/S.F  17
CC(F)C/C=C/S >> C=CCS.C=CF  30
CC(F)C/C=C/S >> C#CCC(C)F.S  33
C[C@@H](N)C[C@@H]1CCCN1 >> C=CCC1CCCN1.N  18
C[C@@H](N)C[C@@H]1CCCN1 >> CCC/N=C/CC(C)N  9
C[C@@H](N)C[C@@H]1CCCN1 >> CC1CCCN1.CC=N  19
CCCOC(C)(O)CF >> CC(=O)CF.CCCO  12
CCCOC(C)(O)CF >> C=C(CF)OCCC.O  18
CCCOC(C)(O)CF >> C=C(O)CF.CCCO  23
CCCOC(C)(O)CF >> C/C(O)=C/F.CCCO  21
CCCOC(C)(O)CF >> CCCO/C(C)=C/F.O  20
CCCOC(C)(O)CF >> CCCO/C(C)=C\F.O  21
CCCOC(C)(O)CF >> C.CCCOC(=O)CF  -1
CCCOC(C)(O)CF >> CCCOC(C)=O.CF  -1
NC1(C(=C=O)CO)OP1 >> Nc1[pH]oc(=O)c1CO  -51
NC1(C(=C=O)CO)OP1 >> NC1=C(CO)C(=O)[PH]1=O  -37
NC1(C(=C=O)CO)OP1 >> C=C(C(=O)O)C1(N)OP1  -24
C/N=C1/CSNOC1=O >> C/N=C1/CS[NH+]([O-])C1=O  25
C/N=C1/CSNOC1=O >> C=NC1=C(O)ONSC1  10
C/N=C1/CSNOC1=O >> CNC1=CSNOC1=O  -7
C/N=C1/CSNOC1=O >> C/N=C1/CSN2OC12O  12
NCC(=O)C/C(=C/O)PN >> NCC(=O)C/C(=C/O)[P-][NH3+]  22
NCC(=O)C/C(=C/O)PN >> NCC1(O)C/C(=C/O)PN1  -4
NCC(=O)C/C(=C/O)PN >> NC[C@@H]1C/C(=P/N)[C@@H](O)O1  -3
NCC(=O)C/C(=C/O)PN >> NC[C@@H]1C/C(=P\N)[C@@H](O)O1  -2
C=CC(CCOC)SS >> COCCC1C(C)S1=S  7
C=CC(CCOC)SS >> C=CC(=S)CCOC.S  19
CCCC(F)(Cl)C(=S)C(C)C >> CC/C=C(\F)C(=S)C(C)C.Cl  16
CCCC(F)(Cl)C(=S)C(C)C >> C=CC.CC(C)/C(S)=C(\F)Cl  33
CCCC(F)(Cl)C(=S)C(C)C >> CC/C=C(/F)C(=S)C(C)C.Cl  18
CCCC(F)(Cl)C(=S)C(C)C >> CC/C=C(/Cl)C(=S)C(C)C.F  14
CCCC(F)(Cl)C(=S)C(C)C >> CCCC(F)(Cl)C(S)=C(C)C  4
CCCC(F)(Cl)C(=S)C(C)C >> C/C=C\[C@@](F)(Cl)[C@H](S)C(C)C  8
CCCC(F)(Cl)C(=S)C(C)C >> CC(C)[C@@]1(S)CCC[C@]1(F)Cl  -12
CCC(O)(Cl)CC >> CCC(=O)CC.Cl  8
CCC(O)(Cl)CC >> C/C=C(/O)CC.Cl  20
CCC(O)(Cl)CC >> C/C=C(\Cl)CC.O  16
CCC(O)(Cl)CC >> C/C=C(/Cl)CC.O  18
CCC(O)(Cl)CC >> CC.CCC(=O)Cl  8